Calculated reaction path (gas phase, electronic energies; ±0.6 kcal/mol)

C[C@]12SSN[C@H]1S2 → CC1(C=N)SS1=S

Start (Å)
C 0.91 0.84 1.25
C 0.40 0.36 -0.08
S -0.38 1.68 -1.05
S -1.23 0.35 -2.33
N -1.55 -0.77 -1.03
C -0.38 -0.89 -0.21
S 1.32 -0.95 -0.93
H 1.75 1.52 1.12
H 1.23 -0.00 1.85
H 0.11 1.38 1.78
H -1.82 -1.65 -1.44
H -0.54 -1.51 0.66

Saddle point (Å), 38.8 kcal/mol above the start
C 0.85 0.82 1.20
C 0.42 0.24 -0.13
S -0.14 1.57 -1.21
S -1.11 0.56 -2.57
N -1.72 -0.76 -0.73
C -0.60 -0.84 -0.09
S 1.67 -0.69 -1.04
H 1.70 1.48 1.05
H 1.17 0.00 1.85
H 0.03 1.36 1.68
H -2.20 -1.65 -0.86
H -0.25 -1.75 0.42

Product (Å), 1.8 kcal/mol from the start
C 0.45 0.97 1.11
C 0.42 0.13 -0.13
S 0.64 1.08 -1.70
S -0.45 0.47 -3.16
N -1.37 -1.13 0.79
C -0.61 -0.94 -0.21
S 2.01 -0.34 -0.86
H 1.16 1.79 1.01
H 0.75 0.35 1.96
H -0.54 1.36 1.32
H -2.01 -1.90 0.59
H -0.63 -1.50 -1.14

Changing bonds at start, saddle and product (Å; atoms numbered as listed): S4-N5 1.74, 2.34, 4.36; C6-S7 1.85, 2.46, 2.77; S3-S7 3.14, 2.90, 2.14


CC(=O)Nc1cnc[nH]1 → C/C(O)=N\c1cnc[nH]1 ([1,3] hydrogen shift)

Start (Å)
C -1.62 0.12 -0.60
C -0.65 0.35 0.34
N -0.36 1.69 0.24
C -1.15 2.20 -0.74
N -1.92 1.28 -1.27
N 0.00 -0.48 1.25
C 1.04 -1.34 0.95
C 1.57 -1.27 -0.46
O 1.48 -2.09 1.79
H -2.10 -0.81 -0.83
H 0.31 2.18 0.80
H -1.12 3.24 -1.02
H -0.38 -0.62 2.17
H 0.84 -1.69 -1.15
H 2.49 -1.85 -0.51
H 1.75 -0.24 -0.77

Saddle point (Å), 42.5 kcal/mol above the start
C -1.70 0.20 -0.63
C -0.70 0.42 0.28
N -0.45 1.77 0.23
C -1.29 2.30 -0.69
N -2.06 1.39 -1.24
N -0.01 -0.43 1.14
C 0.98 -1.23 0.84
C 1.67 -1.38 -0.47
O 1.26 -1.90 1.89
H -2.18 -0.73 -0.87
H 0.22 2.26 0.79
H -1.30 3.35 -0.93
H 0.25 -1.12 2.24
H 1.00 -1.84 -1.19
H 2.56 -1.99 -0.35
H 1.94 -0.40 -0.86

Product (Å), 6.9 kcal/mol from the start
C -0.99 0.52 -1.02
C -0.33 0.71 0.17
N -0.42 2.07 0.41
C -1.09 2.62 -0.63
N -1.45 1.72 -1.51
N 0.27 -0.07 1.14
C 0.76 -1.21 0.87
C 0.87 -1.90 -0.45
O 1.28 -1.94 1.87
H -1.18 -0.40 -1.54
H -0.05 2.52 1.22
H -1.28 3.68 -0.70
H 1.14 -1.43 2.68
H -0.04 -2.46 -0.65
H 1.71 -2.60 -0.43
H 1.00 -1.17 -1.25

Changing bonds at start, saddle and product (Å; atoms numbered as listed): N6-H13 1.01, 1.33, 2.23; O9-H13 2.41, 1.32, 0.97